Calculated reactions, lowest barriers found (gas phase, no zero-point energy; products apart)

reactant: C=C/C(SN)=C(\O)OCN
product: C/C=C(/SN)C(=O)OCN
reaction energy: -96 ± 3 kJ/mol
barrier: 77 ± 3 kJ/mol

reactant: C=C/C(SN)=C(\O)OCN
product: C=CC(SN)C(=O)O.C=N
reaction energy: -2 ± 3 kJ/mol
barrier: 118 ± 3 kJ/mol

reactant: C=C/C(SN)=C(\O)OCN
product: C=CC(=C=O)SN.NCO
reaction energy: 59 ± 3 kJ/mol
barrier: 182 ± 3 kJ/mol

reactant: C=C/C(SN)=C(\O)OCN
product: NCOC1(O)CC=C1SN
reaction energy: 34 ± 3 kJ/mol
barrier: 203 ± 3 kJ/mol

* * *

reactant: NC(=S)C1(C=O)OCOP1
product: N=C(S)C1(C=O)OCOP1
reaction energy: 60 ± 3 kJ/mol
barrier: 182 ± 3 kJ/mol

reactant: NC(=S)C1(C=O)OCOP1
product: N[C@@]1(S)P2OCO[C@]21C=O
reaction energy: 86 ± 3 kJ/mol
barrier: 204 ± 3 kJ/mol

reactant: NC(=S)C1(C=O)OCOP1
product: NC(=S)[C@@]12OCOP1[C@@H]2O
reaction energy: 36 ± 3 kJ/mol
barrier: 220 ± 9 kJ/mol

reactant: NC(=S)C1(C=O)OCOP1
product: NC(=S)C12COP1OCO2
reaction energy: -31 ± 3 kJ/mol
barrier: 230 ± 3 kJ/mol

reactant: NC(=S)C1(C=O)OCOP1
product: C=O.NC(=S)C1=POCO1
reaction energy: 132 ± 3 kJ/mol
barrier: 236 ± 3 kJ/mol

reactant: NC(=S)C1(C=O)OCOP1
product: NC(=S)/C(=C/O)POC=O
reaction energy: -59 ± 3 kJ/mol
barrier: 249 ± 3 kJ/mol

reactant: NC(=S)C1(C=O)OCOP1
product: NC(=S)/C(C=O)=P/OCO
reaction energy: -11 ± 3 kJ/mol
barrier: 293 ± 3 kJ/mol